Computed barriers and reaction energies (electronic energies, gas phase; reactants and products apart; closed-shell steps only; machine-learned potential)

NC(=N[C:2]1(CS)C[O:3]1)[NH2:1]>>NC(/N=[C:2](/CS)C[OH:3])=[NH:1]
broken N1-H4, C2-O3; formed O3-H4
Ea = 13 ± 1 kcal/mol; ΔE = -7 ± 1 kcal/mol

NC([NH2:1])=[N:2]C1(CS)CO1>>NC(=[NH:1])[NH:2]C1(CS)CO1
broken N1-H3; formed N2-H3
Ea = 47 ± 1 kcal/mol; ΔE = 5 ± 1 kcal/mol

SCC1(N=C([NH2:1])[NH2:2])CO1>>SCC1([N-]C([NH3+:1])=[NH:2])CO1
broken N2-H3; formed N1-H3
Ea = 51 ± 1 kcal/mol; ΔE = 33 ± 1 kcal/mol

N[C:1](N)=N[C:2]1([CH2:3][SH:4])CO1>>N[CH:1](N)/N=[C:2]1/CO1.[CH2:3]=[S:4]
broken C2-C3, S4-H5; formed C1-H5
Ea = 75 ± 1 kcal/mol; ΔE = 55 ± 1 kcal/mol

C=C(C)N(C)[CH2:4][CH2:3][O:2]C#[CH:1]>>C(=[CH2:1])=[O:2].C=C(C)N(C)[CH:4]=[CH2:3]
broken O2-C3, C4-H5; formed C1-H5
Ea = 35 ± 1 kcal/mol; ΔE = -23 ± 1 kcal/mol

C([N:3](C1COCN1)[CH2:2][CH3:1])=[S:4]>>C(=[N:3]\C1COCN1)/[SH:4].[CH2:1]=[CH2:2]
broken C1-H5, C2-N3; formed S4-H5
Ea = 61 ± 1 kcal/mol; ΔE = 33 ± 1 kcal/mol

CCN(C=S)C1C[O:1][CH2:2][NH:3]1>>CCN(C=S)C(C[OH:1])[N:3]=[CH2:2]
broken O1-C2, N3-H4; formed O1-H4
Ea = 68 ± 1 kcal/mol; ΔE = 8 ± 1 kcal/mol

CCN(C=S)[CH:1]1NC[O:3][CH2:2]1>>CCN(C=S)[C:1](NC[OH:3])=[CH2:2]
broken C1-H4, C2-O3; formed O3-H4
Ea = 89 ± 1 kcal/mol; ΔE = 3 ± 1 kcal/mol

S=C[N:3](C1COCN1)[CH2:2][CH3:1]>>S=C[NH:3]C1COCN1.[CH2:1]=[CH2:2]
broken C1-H4, C2-N3; formed N3-H4
Ea = 91 ± 1 kcal/mol; ΔE = 21 ± 1 kcal/mol

CCN(C=S)[CH:1]1[CH2:2]OC[NH:3]1>>CCN(C=S)/[CH:1]=[N:3]/CO[CH3:2]
broken C1-C2, N3-H4; formed C2-H4
Ea = 109 ± 1 kcal/mol; ΔE = 8 ± 1 kcal/mol

CNS[SH:1].NC1C[BH:2][S:3]1>>CNS[S:1][BH:2]CC(N)[SH:3]
broken S1-H4, B2-S3; formed S1-B2, H4-S3
Ea = 16 ± 1 kcal/mol; ΔE = -14 ± 1 kcal/mol

CNS[SH:1].NC1S[BH:3][CH2:2]1>>CNS[S:1][BH:3]SC(N)[CH3:2]
broken S1-H4, C2-B3; formed S1-B3, H4-C2
Ea = 26 ± 1 kcal/mol; ΔE = -28 ± 1 kcal/mol

C[NH:1][S:2][SH:3].NC1C[BH:4]S1>>C[NH2+:1][S:2](=[S:3])[BH-:4]1CC(N)S1
broken S3-H5; formed N1-H5, S2-B4
Ea = 30 ± 1 kcal/mol; ΔE = 3 ± 1 kcal/mol

CNS[SH:1].NC1C[BH:2]S1>>CNS[S:1][B:2]1CC(N)S1.[H:3][H:4]
broken S1-H3, B2-H4; formed S1-B2, H3-H4
Ea = 30 ± 1 kcal/mol; ΔE = -13 ± 1 kcal/mol

F[C:1]#C[CH:2]1N=CC[P:3]1F>>F[C:1]1=C=[CH:2]N=CC[P:3]1F
broken C2-P3; formed C1-P3
Ea = 22 ± 1 kcal/mol; ΔE = -3 ± 1 kcal/mol

FP1C([C:2]#[C:1]F)[N:3]=C[CH2:4]1>>FP1C2/[C:2](=[CH:1]\F)[N:3]2C=[CH:4]1
broken C4-H5; formed C1-H5, C2-N3
Ea = 50 ± 1 kcal/mol; ΔE = -3 ± 1 kcal/mol

FC#C[CH:1]1N=CC[P:2]1[F:3]>>FC#C[C:1]1=[P:2]CC=N1.[FH:3]
broken C1-H4, P2-F3; formed F3-H4
Ea = 61 ± 1 kcal/mol; ΔE = 27 ± 1 kcal/mol

FNO[CH:1]1C=N[CH2:2]1>>FNO/[CH:1]=C/N=[CH2:2]
broken C1-C2
Ea = 30 ± 1 kcal/mol; ΔE = -6 ± 1 kcal/mol

F[NH:1][O:2][CH:3]1C=[N:4]C1>>C1=[CH:3]C[NH:4]1.F[N:1]=[O:2]
broken N1-H5, O2-C3; formed N4-H5
Ea = 32 ± 1 kcal/mol; ΔE = -3 ± 1 kcal/mol

C1C(O[NH:2][F:1])[CH:3]=[N:4]1>>C1[C@@H]2O[NH:2][N:4]1[C@H:3]2[F:1]
broken F1-N2; formed F1-C3, N2-N4
Ea = 49 ± 2 kcal/mol; ΔE = -26 ± 1 kcal/mol

C1=NC[CH:4]1[O:3][NH:2][F:1]>>C1=NC[CH:4]1[F:1].[NH:2]=[O:3]
broken F1-N2, O3-C4; formed F1-C4
Ea = 66 ± 1 kcal/mol; ΔE = -9 ± 1 kcal/mol

C/[CH:1]=C/[CH2:2]S.NC1=NC[C:4]1=[CH2:3]>>C[C@@H:1](/C=[CH:2]/S)[C@:4]1([CH3:3])CN=C1N
broken C2-H5; formed C1-C4, H5-C3
Ea = 33 ± 1 kcal/mol; ΔE = -27 ± 1 kcal/mol

CC1=[C:1]2C[C:2]12Br.CC[CH:3]([OH:4])[C:5]#[N:6]>>CC1=[C:2](Br)C[CH:1]1[N+:6]#[C-:5].CC[CH:3]=[O:4]
broken C1-C2, C3-C5, O4-H7; formed C1-N6, C1-H7
Ea = 24 ± 1 kcal/mol; ΔE = -33 ± 1 kcal/mol

F/C=C(\[C:2]#CN=[CH2:1])[CH3:3]>>F/C=C1\[C:2](=C=N[CH3:1])[CH2:3]1
broken C3-H4; formed C1-H4, C2-C3
Ea = 79 ± 1 kcal/mol; ΔE = 20 ± 1 kcal/mol

C/C(C#CN=[CH2:1])=[CH:2]/F>>CC1=C=C=N[CH2:1][CH:2]1F
formed C1-C2
Ea = 81 ± 1 kcal/mol; ΔE = 22 ± 1 kcal/mol

C/C(O)=C\[BH:3]C.C/[CH:1]=[C:2](\Cl)Br>>C/C(O)=C\[B:3](C)[C@@H:1](C)[C@H:2](Cl)Br
broken B3-H4; formed C1-B3, C2-H4
Ea = 14 ± 1 kcal/mol; ΔE = -32 ± 1 kcal/mol

C/[CH:1]=[C:2](\Cl)Br.CB/[CH:3]=C(\C)[OH:4]>>CB[C@H:3](C(C)=[O:4])[C@@:2](Cl)(Br)[CH2:1]C
broken O4-H5; formed C1-H5, C2-C3
Ea = 34 ± 1 kcal/mol; ΔE = -26 ± 1 kcal/mol

C/[CH:1]=[C:2](\Cl)Br.CB/[CH:3]=C(/O)[CH3:4]>>CB[C@H:3](C(O)=[CH2:4])[C@@:2](Cl)(Br)[CH2:1]C
broken C4-H5; formed C1-H5, C2-C3
Ea = 41 ± 1 kcal/mol; ΔE = -17 ± 1 kcal/mol

CB/[CH:3]=[C:4](\C)O.Cl/[C:2](Br)=C\[CH3:1]>>CB[C@@H:3]([C@@:2](Cl)(Br)C=[CH2:1])[C@@H:4](C)O
broken C1-H5; formed C2-C3, H5-C4
Ea = 50 ± 1 kcal/mol; ΔE = -9 ± 1 kcal/mol

C/[CH:1]=[C:2](\Cl)Br.CB/C=C(\C)[OH:3]>>CB/C=C(\C)[O:3][C:2](Cl)(Br)[CH2:1]C
broken O3-H4; formed C1-H4, C2-O3
Ea = 51 ± 1 kcal/mol; ΔE = -12 ± 1 kcal/mol

C/[CH:1]=[C:2](\Cl)Br.CB/[CH:3]=[C:4](\C)O>>CB[C@@H:3]1[C@H:1](C)[C@@:2](Cl)(Br)[C@@:4]1(C)O
formed C1-C3, C2-C4
Ea = 56 ± 1 kcal/mol; ΔE = -15 ± 1 kcal/mol

C(=[NH:3])=[C:4]1COC1.CSC1S[CH:2]=[CH:1]1>>CS[C@@H]1S[C@@H:2]([C:4]2(C#[N:3])COC2)[CH2:1]1
broken N3-H5; formed C1-H5, C2-C4
Ea = 16 ± 1 kcal/mol; ΔE = -58 ± 1 kcal/mol

C/C(C(F)=[C:2]=O)=[CH:1]\C1=NS1>>CC1=C(F)[C:2](=O)[CH:1]1C1=NS1
formed C1-C2
Ea = 18 ± 1 kcal/mol; ΔE = -7 ± 1 kcal/mol

C/C(=C\[C:1]1=N[S:2]1)C(F)=C=O>>C/C(=C\[C:1]#[N+][S-:2])C(F)=C=O
broken C1-S2
Ea = 25 ± 1 kcal/mol; ΔE = -11 ± 1 kcal/mol

C/C(C(F)=C=O)=[CH:1]\[C:2]1=[N:3][S:4]1>>C/C(C(F)=C=O)=[CH:1]\[N:3]=[C:2]=[S:4]
broken C1-C2, N3-S4; formed C1-N3
Ea = 34 ± 2 kcal/mol; ΔE = -34 ± 1 kcal/mol